Isomers, calculated energies in kJ/mol (electronic energies, gas phase; best shapes found; from a machine-learned potential)

CSC1CSCC1(C)C  0
CSC1(C)SCC1(C)C  55 ± 3
C=C(SC)C(C)(C)CS  69 ± 3

CC1=NC(S)(CO)CC1  0
C=C1CCC(S)(CO)N1  41 ± 3
CC/C(C)=N\C(=S)CO  50 ± 3
C[C@H]1CC[C@]2(CO)SN12  102 ± 3

CNC(=N)C(C)SC  0
CC(S)C(=N)N(C)C  42 ± 2
C[C@H]1S[C@]1(N)N(C)C  70 ± 2

COPC(Cl)C=N  0
CO/C(=C/N)PCl  2 ± 2
COC(C=N)PCl  7 ± 2

CC(N)(S)C(=O)O  0
CC([NH3+])([S-])C(=O)O  78 ± 2
CC1(N)SC1(O)O  91 ± 2

C[SiH]=S  0
C1[SiH2]S1  69 ± 1
C1[SiH-][SH+]1  194 ± 1
[SiH2]=CS  226 ± 1

C[C@H]1C=N[C@@](N)(N(O)CN)S1  0
C[C@H]1CN2N[C@]2(N(O)CN)S1  161 ± 3
CC1C[N-][NH+]=C(N(O)CN)S1  173 ± 3

COC(O)(CC=S)N=O  0
COC(C)(N=O)OC=S  17 ± 3
CO[C@]1(N=O)C[C@H](S)O1  37 ± 3

CC1O[SiH2]CC1(C)C  0
CC(C)(C)C(=O)C[SiH3]  130 ± 2
CC1(C)CC1(C)O[SiH3]  132 ± 2
CC(=O)C(C)(C)C[SiH3]  139 ± 2
C=C(O)C(C)(C)C[SiH3]  184 ± 2

C[SiH2]OC(CO)C(=O)Cl  0
OC[C@H]1OC[SiH2]O[C@H]1Cl  69 ± 3
O=C(Cl)C(CO)OC[SiH3]  196 ± 3
OC/C(OC[SiH3])=C(\O)Cl  284 ± 3